[1,2] hydrogen shift, calculated (gas phase, no zero-point energy; closed-shell steps only; ±0.02 eV)

barrier, reaction energy in eV
- C[C@@]1(O)[C@H](C2=CCCC2)N1S → CC1(O)C(C2=CCCC2)[NH+]1[S-]: 1.96, 0.21
- C=C(O)CCCNO → C=C(O)CCC[NH2+][O-]: 2.07, 0.84
- OC1=CCN=CC1 → OC1=CCN[C]C1: 3.50, 1.53
- OC1=CCN=CC1 → OC1=C[CH-][NH+]=CC1: 2.79, 1.07
- ON1CC1(O)CS → [O-][NH+]1CC1(O)CS: 2.37, 0.67
- CC1CSCN1C#CS → CC1CSC[N+]1=C=C[S-]: 1.76, 0.19
- CC1=CC(F)N1C → CC1=[N+](C)[C-](F)C1: 2.75, 1.35
- C[C@@]1(O)[C@H](C2=CCCC2)N1S → CC1(O)/C(=C2/[CH-]CCC2)[NH+]1S: 2.88, 2.08
- CN1N=COC1O → CN1N[C]OC1O: 3.05, 1.40
- CC(Br)/C(F)=C/O → C[C@@H](Br)[C@H](F)[C]O: 2.82, 1.87